Lowest calculated barriers found (electronic energies, gas phase; relative to separate molecules; ±4 kJ/mol)

Start: N#Cc1ccc(CO)cc1.[N-]=[N+]=N
1. N#CC1=CC=C(CO)[C@H]2NN=N[C@@H]12; barrier 136 kJ/mol; ΔE 27 kJ/mol  ([3+2] cycloaddition)